Calculated relative energies of isomers, kcal/mol (electronic energies, gas phase; best shapes found; from a machine-learned potential)

| isomer | energy |
|---|---|
| O=C(CCCl)CC(F)F | 0.0 |
| O/C(=C\CCl)CC(F)F | 8.9 ± 0.6 |
| O/C(=C\C(F)F)CCCl | 9.1 ± 0.6 |
| O/C(=C/C(F)F)CCCl | 10.5 ± 0.6 |

| isomer | energy |
|---|---|
| NC(=O)C1=CCCCN1 | 0.0 |
| N=C(O)C1=CCCCN1 | 13.4 ± 0.6 |
| N=C([O-])C1=[NH+]CCCC1 | 20.8 ± 0.6 |
| C=N/C(=C\CC)C(N)=O | 23.4 ± 0.6 |

| isomer | energy |
|---|---|
| CC(=O)CC(=O)Cc1ccc(N)cc1 | 0.0 |
| CC(=O)CC(=O)CC1=CCC(=N)C=C1 | 27.7 ± 1.0 |
| C[C@@]12CC(=O)CC3=C[C@@H]1C(N)=C[C@H]3O2 | 51.1 ± 1.0 |

| isomer | energy |
|---|---|
| CC1C=C=CCC(=O)C1 | 0.0 |
| C#CCCC(=O)CC=C | 9.1 ± 0.4 |
| C=CCC1(O)C=C=CC1 | 53.5 ± 2.0 |

| isomer | energy |
|---|---|
| CC12CCC=C1NC(=N)SC2 | 0.0 |
| CC12CCCC1=NC(=N)SC2 | 2.1 ± 0.8 |
| NC1=N[C@@]23CCC[C@]2(CS1)C3 | 8.8 ± 0.8 |
| CC1(CSC#N)CCCC1=N | 10.5 ± 0.8 |
| CC1(CS)CCC/C1=N/C#N | 12.7 ± 0.8 |
| CC1(CS)CCC=C1N=C=N | 21.2 ± 0.8 |
| C[C@@H]1CCC[C@]1(C=S)N=C=N | 23.0 ± 0.8 |
| C[C@@]1(C=S)CCC[C@H]1N=C=N | 24.9 ± 0.8 |

| isomer | energy |
|---|---|
| CCCOC(=O)C[Si](C)(C)C | 0.0 |
| C[Si](C)(C)CC1(O)CCCO1 | 10.4 ± 0.8 |
| C[Si](C)(C)CC(=O)CCCO | 12.4 ± 0.8 |
| C[Si](C)(C)C/C(O)=C/CCO | 22.5 ± 0.8 |

| isomer | energy |
|---|---|
| NO[C@@H](O)[C@H](N)C(=O)O | 0.0 |
| N[C@H]1[C@H](O)ONC1(O)O | 8.4 ± 0.6 |
| NO[C@H]1OC(O)(O)[C@H]1N | 20.7 ± 0.6 |

| isomer | energy |
|---|---|
| N=C1NP[C@@H]1O[C@@H](F)Cl | 0.0 |
| N[C@H]1N=P[C@@H]1O[C@@H](F)Cl | 12.7 ± 0.6 |
| F[C@@H](Cl)O[C@H]1PN2N[C@H]12 | 46.7 ± 0.6 |

| isomer | energy |
|---|---|
| CC(=O)Cc1ccc(C(F)(F)F)cc1 | 0.0 |
| C=C(O)Cc1ccc(C(F)(F)F)cc1 | 10.7 ± 1.0 |
| CC(=O)/C=C1/C=CC(C(F)(F)F)=CC1 | 25.0 ± 1.0 |
| C[C@@H]1C=C2C=CC(C(F)(F)F)=C[C@H]2O1 | 35.8 ± 1.0 |

| isomer | energy |
|---|---|
| CP(C)(=O)CC(=O)C[N+](=O)[O-] | 0.0 |
| CP(C)(=O)CC(=O)CON=O | 0.5 ± 0.8 |
| CP(C)(=O)CC(=O)/C=[N+](/[O-])O | 4.5 ± 0.8 |
| C=[N+]([O-])OC(=O)CP(C)(C)=O | 9.3 ± 0.8 |
| CP(C)(=O)CC(=O)/C=[N+](\[O-])O | 9.4 ± 0.8 |
| C[P+]1(C)CC([O-])([N+](=O)[O-])CO1 | 38.5 ± 0.8 |
| CP1(C)(CC(=O)CN=O)OO1 | 72.3 ± 0.8 |